Calculated reactions, lowest barriers found (electronic energies, gas phase; products apart; from a machine-learned potential)

reaction, reaction energy, barrier (kJ/mol)
C=C(SCCl)C(C)OC>>C/C=C(/C)SCCl.C=O  38 ± 3  199 ± 3
C=C(SCCl)C(C)OC>>COC(C)C(=S)CCCl  -24 ± 3  259 ± 3
C=C(SCCl)C(C)OC>>C=CC(=C)SCCl.CO  69 ± 3  300 ± 3
C=C(SCCl)C(C)OC>>C=C=C(C)OC.SCCl  142 ± 3  380 ± 9